Loss of acetylene, calculated (gas phase, no zero-point energy; products apart; closed-shell steps only; from a machine-learned potential)

(barrier, reaction energy; kcal/mol)
- C#CCCF → C#C.C=CF: 119.4 ± 0.4, +27.9 ± 0.3
- C#C[C@@H](NC)N(C)[C@](C)(Cl)Br → C#C.C/N=C\N(C)C(C)(Cl)Br: 63.5 ± 0.8, +17.2 ± 0.8
- C=CCC#CC → C#C.C=C=CC: 72.3 ± 0.3, +40.8 ± 0.3
- C=CCC#CCCc1ccccc1 → C#C.C=C=CCCc1ccccc1: 73.0 ± 0.6, +40.4 ± 0.5
- C=CCC#CB(O)O → C#C.C=C=CB(O)O: 76.1 ± 0.6, +40.7 ± 0.6
- C=CCC#CCC(F)(F)F → C#C.C=C=CCC(F)(F)F: 71.4 ± 0.7, +39.0 ± 0.7
- B/C=C(\C)C(Cl)C=C → BC/C(C)=C\Cl.C#C: 73.4 ± 0.6, +42.0 ± 0.6
- C=CC(N)(F)C=O → C#C.N/C(F)=C/O: 78.0 ± 0.5, +51.3 ± 0.5
- C=CC(C)(C)C#CC#CC → C#C.CC#CC=C=C(C)C: 72.1 ± 0.4, +41.2 ± 0.4
- C#CCCC → C#C.C=CC: 111.4 ± 0.3, +27.9 ± 0.2
- C#C[C@@H](NC)N(C)[C@](C)(Cl)Br → C#C.C/N=C/N(C)C(C)(Cl)Br: 63.6 ± 0.8, +11.1 ± 0.8
- C=CCC#CCOC → C#C.C=C=CCOC: 71.9 ± 0.4, +38.7 ± 0.3